Calculated reactions, lowest barriers found (gas phase, no zero-point energy; products apart; closed-shell steps only; ±3 kJ/mol)

Start: O=C(O)CCC(CO)Oc1ccccc1

| product | barrier (kJ/mol) | reaction energy (kJ/mol) |
|---|---|---|
| O=C(O)CC/C=C\O.Oc1ccccc1 | 292 | 44 |
| CCC(COC(=O)O)Oc1ccccc1 | 386 | -12 |